Calculated relative energies of isomers, kJ/mol (gas phase, no zero-point energy; best shapes found; ±3 kJ/mol)

CC[C@H]1C[C@H](O)[C@@H](Cl)C1=O < CCC(CC=O)C(=O)CCl < CC[C@@H](C)C(=O)[C@H](Cl)C=O < CCC(CC=O)/C(O)=C\Cl
0, 40, 46, 82